Isomers by computed energy, kcal/mol (electronic energies, gas phase; best shapes found; ±0.6 kcal/mol)

O=C1C(F)=C(Cl)CC1O  0
C=C/C(Cl)=C(/F)C(=O)O  0
O=C1O[C@H]2C[C@@]2(Cl)[C@H]1F  8
O=C1O[C@H]2C[C@@]2(Cl)[C@@H]1F  9
O=CC/C(Cl)=C(/F)C=O  15
O=C=C=C(Cl)C(O)CF  33
O=C=C(F)[C@]1(Cl)C[C@@H]1O  45

---

CSCN(C)C(C)=O  0
CO/C(C)=N/CSC  18
C=C(O)N(C)CSC  25
C=C([O-])[NH+](C)CSC  42
CO/C(C)=[N+](/C)C[S-]  49

---

CC(=O)C(C)(F)CC=O  0
C[C@]1(O)C=CO[C@]1(C)F  2
C=C1O[C@H](C)O[C@@]1(C)F  3
C=COC(C)(F)C(C)=O  14
C=C1OCCOC1(C)F  15
C=COC(C)(F)C(=C)O  22
C/C(F)=C(\C)OCC=O  28

---

C[C@@]1(F)C[C@@H](N)CCO1  0
C[C@]1(CF)OCC[C@@H]1N  15
C=C(CF)C(N)CCO  29
CCOC(C)(C=N)CF  30
CC(CF)OCCC=N  31

---

CN(C)CC(=O)N(C)CCl  0
CN(C)/C=C(\O)N(C)CCl  14
C/N=C(\CN(C)C)OCCl  19
CN(C)/C=C(\[O-])[NH+](C)CCl  43

---

CC1=CCCS1(=O)=O  0
C/C=C\C1(C)OS1=O  26
CC1=CCC=S1(=O)O  44
CC1=S(=O)(O)CC=C1  47